[1,2] hydrogen shift, calculated barrier and reaction energy (gas phase, no zero-point energy; closed-shell steps only; from a machine-learned potential)

barrier, reaction energy in kcal/mol
COC(O)N=S>>CO/C(O)=[NH+]/[S-]  30.1 ± 2.0  -27.3 ± 2.0
C=CCC1=CNO1>>C=CCC1[C]NO1  60.0 ± 0.5  +27.7 ± 0.5
C/N=C1/C=CCOC1=O>>C=[NH+]C1=C([O-])OCC=C1  61.0 ± 0.7  +11.3 ± 0.7
CS/C(C)=C1/CN=N1>>CS/C(C)=C1/C=[NH+][N-]1  62.0 ± 0.6  +23.6 ± 0.6
CCC(=O)/C(Br)=C(/O)CSC>>CC/C([O-])=C(\Br)C(O)/C=[S+]/C  64.9 ± 0.8  +59.6 ± 2.1
CC(C)(C)OC#CN>>CC(C)(C)O[C]C=N  72.2 ± 0.6  +13.4 ± 0.6
C=C[C@H]1N=CO[C@@H]1C>>C=C[C-]1[NH+]=COC1C  76.8 ± 0.6  +40.8 ± 0.6
CC1=C(C)C(O)=C(N)NC1>>CC1=C(O)[C-](N)[NH+]=CC1C  77.4 ± 2.1  +23.5 ± 0.7
C=C(/C=C(\[O-])OC)SC>>C=C(/C=C(\[O-])OC)[SH+][CH2-]  84.8 ± 0.7  +50.7 ± 0.6
COC1=NCCC12CCCC2>>COC1=[NH+][CH-]CC12CCCC2  85.7 ± 0.8  +52.5 ± 0.8